Lowest calculated barriers found (gas phase, electronic energies; reactants and products apart; machine-learned potential, ±2 kJ/mol)

reaction, reaction energy, barrier (kJ/mol)
CC(O)(F)OC#N>>CC(=O)F.N=C=O  -85  76
CC(O)(F)OC#N>>CC(=O)F.N#CO  18  148
CC(O)(F)OC#N>>C=C(O)F.N=C=O  20  150
CC(O)(F)OC#N>>CC(=O)OC#N.F  19  190
CC(O)(F)OC#N>>C=C(O)F.N#CO  123  204
C/C=C/C1=CN1.CC#CSCS>>C/C=C(\SCS)C1N=C1/C=C/C  -306  58
C/C=C/C1=CN1.CC#CSCS>>C/C=C/C12NC1C(C)=[C-][S+]2CS  -122  78
C/C=C/C1=CN1.CC#CSCS>>CC1=C(SCS)[C@@H](C)C=C2N[C@H]21  -263  85
C/C=C/C1=CN1.CC#CSCS>>CC1=C(SCS)[C@@H]2NC2=C[C@@H]1C  -269  96